Calculated reactions, lowest barriers found (gas phase, electronic energies; reactants and products apart; closed-shell steps only; from a machine-learned potential)

product, barrier, reaction energy (kcal/mol)

Start: C=C1C[C@@H]2O[C@@H]2N1
C=C1CC(=O)CN1	37.3 ± 0.5	-19.9 ± 0.5
C=C1CC(C=O)N1	58.6 ± 0.5	5.0 ± 0.5
C=C1CC(O)C=N1	59.9 ± 0.5	-11.4 ± 0.5
C=C1C=CC(O)N1	60.6 ± 0.5	-15.4 ± 0.5
CC1=N[C@H]2O[C@H]2C1	66.2 ± 0.5	-4.3 ± 0.5  ([1,3] hydrogen shift)
C=C1CCC(=O)N1	66.8 ± 2.1	-40.7 ± 0.5

Start: C#C/C(=C\OC)SC(=C)O
COC=C=C=CCC(O)=S	27.6 ± 0.7	-8.7 ± 0.7  ([3,3] sigmatropic shift)
C#CC(=S)COC.C=C=O	39.0 ± 0.7	18.9 ± 0.7  (loss of ketene)
C#C/C(S)=C\OC.C=C=O	50.3 ± 0.7	15.5 ± 0.7  (loss of ketene)
C#C[C@@H]1SC(=C)O[C@H]1OC	51.9 ± 0.7	-12.5 ± 0.7

Start: C[C@]12C[C@H](N)C[C@](C)(C1)O2
C=C(C)CC(N)CC(C)=O	50.9 ± 0.7	-1.9 ± 0.7
CC1=C[C@@H](N)C[C@](C)(O)C1	63.9 ± 0.7	-11.4 ± 0.7
C[C@]12[CH-][C@](C)(C[C@H](N)C1)[OH+]2	86.8 ± 0.7	83.2 ± 0.7  (hydrogen shift)
CC1(C)CC(C)(CC=N)O1	99.4 ± 0.7	8.7 ± 0.7

Start: CCN(C)C(=O)C1=CC1
C/C=[N+](/C)C([O-])=C1CC1	48.7 ± 0.6	20.5 ± 0.7  ([1,5] hydrogen shift)
C=[N+](CC)C([O-])=C1CC1	49.9 ± 0.7	20.3 ± 0.6  ([1,5] hydrogen shift)

Start: CC#COC(C)=C=CC
CC#CC(C)C(C)=C=O	19.2 ± 0.4	-37.5 ± 0.4  ([3,3] sigmatropic shift)
C/C=C1\C(C)=[C-][O+]=C1C	22.6 ± 0.4	-6.4 ± 0.5  (ring closure (ring of 5))
C=C=C=CC.CC=C=O	40.0 ± 0.4	-4.2 ± 0.4

Start: CC#CC(CCC)/C(C)=C/C
CC#CC.CC=C=CCCC	72.2 ± 0.5	34.8 ± 0.5

Start: C=C=C1CSC1.N/C(C=O)=C\S
NC(C=O)(C=S)CC=C1CSC1	19.4 ± 0.9	-26.2 ± 0.8  (addition)
C=C(C1CSC1)C(N)(C=O)C=S	24.6 ± 0.8	-22.5 ± 0.8  (addition)
C#CC1(C(N)(C=O)CS)CSC1	37.5 ± 0.9	-9.7 ± 0.8  (addition)
C=C(C1=CSC1)C(N)(C=O)CS	43.1 ± 2.2	-29.4 ± 0.8  (addition)

Start: [SiH3]CC1=CCOS1
C=CC(C[SiH3])=S=O	30.6 ± 0.5	-3.3 ± 0.5  (ring opening)
O=CCC(=S)C[SiH3]	57.5 ± 2.1	-14.5 ± 0.5
C=C1SOCC1[SiH3]	61.9 ± 0.5	0.4 ± 0.5  ([1,3] shift of a group)
C=C=CCOS[SiH3]	66.5 ± 0.5	20.8 ± 0.5
C=C1C=COS1.[SiH4]	79.6 ± 0.5	22.9 ± 0.5

Start: C=CC(C)=C=CC(C)=N
CC1=CC2=C(C)C2CN1	43.9 ± 0.6	14.5 ± 0.6
C=CN/C(C)=C\C#CC	62.0 ± 0.8	3.7 ± 0.6  ([1,5] shift of a group)
C#C/C(C)=C\CC(C)=N	67.5 ± 0.7	3.9 ± 0.6  ([1,5] shift of a group)
C/C=C1\C\C1=C/C(C)=N	80.7 ± 2.1	15.5 ± 0.6

Start: C=C=CNN.S=c1nc(Cl)oo1
C=C(/C=N\N)SC1N=C(Cl)OO1	31.6 ± 0.9	-28.5 ± 0.8  (addition)

Start: N[C@@H]1S[C@H]1[C@]1(N)CS1
N[C@H](C=S)[C@]1(N)CS1	49.2 ± 0.6	5.0 ± 0.6

Start: C=CC1C[SiH2]C1
CC1C=C[SiH2]C1	80.4 ± 0.5	-20.3 ± 0.4